Calculated reactions (electronic energies, gas phase; relative to separate molecules; closed-shell steps only; machine-learned potential)

CNC[NH:3]C=[O:4].N=C1C[CH:1]=[C:2]1Cl → CNC/[N:3]=C\[O:4][C:2]1(Cl)C(=N)C[CH2:1]1 (addition): broken N3–H5; formed C1–H5, C2–O4; barrier 237 ± 4 kJ/mol

CNC[NH:3]C=O.N=C1C[CH:1]=[C:2]1Cl → CNC[N:3](C=O)[C@@H:1]1CC(=N)[C@H:2]1Cl (addition): broken N3–H4; formed C1–N3, C2–H4; barrier 254 ± 4 kJ/mol

C[C@H:1]1C=[CH:2]NS[C@]1(Br)C[N:3]=[O:4] → C[C:1]1=C[C@H:2]2NS[C@]1(Br)C[NH:3][O:4]2 (rearrangement): broken C1–H5; formed C2–O4, N3–H5; barrier 130 ± 3 kJ/mol

C[C@H:1]1C=C[NH:2][S:3][C@:4]1(Br)CN=O → C/[CH:1]=C/C=[NH:2].O=NC[C:4](Br)=[S:3] (retro-[4+2] cycloaddition): broken C1–C4, N2–S3; barrier 180 ± 3 kJ/mol

C[C@H]1C=CNS[C@]1(Br)[CH2:1]N=[O:2] → C[C@H]1C=CNS[C@]1(Br)/[CH:1]=N/[OH:2] ([1,3] hydrogen shift): broken C1–H3; formed O2–H3; barrier 248 ± 3 kJ/mol

C[C@H:1]1C=CN[S:2][C@:3]1(Br)CN=O → C[C:1](/C=C\N[SH:2])=[C:3](/Br)CN=O (rearrangement): broken C1–H4, S2–C3; formed S2–H4; barrier 264 ± 9 kJ/mol